Computed reactions and their energies (electronic energies, gas phase; reactants and products apart)

Reactions of C=C=C(C)[C@H](N)[C@H](O)Cl

| product | reaction energy (kcal/mol) |
|---|---|
| C=C=C(C)C(N)C=O.Cl | +15.7 ± 0.6 |
| C=C=C(C)CN.O=CCl | +18.6 ± 0.6 |
| C=C=CC.N=CC(O)Cl | +28.8 ± 0.6 |

---

Reactions of C#CCCC(O)(O)C1CC1

| product | reaction energy (kcal/mol) |
|---|---|
| C#CCCC(=O)C1CC1.O | +6.5 ± 0.4 |
| C=C1CCC(O)(C2CC2)O1 | -26.3 ± 0.4 |
| C#CCCC(=O)O.C1CC1 | +2.5 ± 0.4 |
| C#CCCC(O)=C1CC1.O | +30.1 ± 0.4 |
| C#CCC.O=C(O)C1CC1 | -1.9 ± 0.4 |

---

Reactions of CC(O)(O)B(O)O

| product | reaction energy (kcal/mol) |
|---|---|
| CC(=O)B(O)O.O | +7.0 ± 0.5 |
| C.O=C(O)B(O)O | -4.6 ± 0.5 |

---

Reactions of C[C@]1(F)O[C@@]1(N)CF

| product | reaction energy (kcal/mol) |
|---|---|
| CC(=O)C(N)(F)CF | -17.1 ± 0.6 |
| CC(O)(F)/C(N)=C/F | -12.1 ± 0.6 |
| C=C(F)C(N)(O)CF | -1.6 ± 0.6 |

---

Reactions of CC(C)=C/C(=C\N=S)C(C)C

| product | reaction energy (kcal/mol) |
|---|---|
| CC(C)C1=CC(C)(C)SN=C1 | -33.3 ± 2.1 |
| CC(C)=CC(=C=NS)C(C)C | -2.8 ± 2.1 |

---

Reactions of N/N=C/CO.OC1COP1

| product | reaction energy (kcal/mol) |
|---|---|
| NN[C@H](CO)P1OC[C@@H]1O | -14.8 ± 0.7 |
| N/N=C/COPC(O)CO | -21.5 ± 0.7 |
| OC/C=N/NPOCCO | -31.2 ± 0.7 |